Computed reactions, easiest found (gas phase, no zero-point energy; reactants and products apart; closed-shell steps only)

Reactions of CC1(C)COCC1(C)C=O
  C=C(C)COC/C(C)=C/O   reaction energy 1.05 ± 0.02 eV, activation energy 2.41 ± 0.02 eV
  C=O.CC1=COCC1(C)C   reaction energy 1.07 ± 0.02 eV, activation energy 3.05 ± 0.02 eV  (loss of formaldehyde)
  CC1(C)[C@@H]2OC[C@@]1(C)[C@@H]2O   reaction energy 1.01 ± 0.02 eV, activation energy 3.29 ± 0.09 eV
  C=C1COCC1(C)C.C=O   reaction energy 1.30 ± 0.02 eV, activation energy 3.45 ± 0.02 eV  (loss of formaldehyde)
  CC(=C=O)COCC(C)C   reaction energy 0.72 ± 0.02 eV, activation energy 4.23 ± 0.09 eV
  C[C@@H]1OC[C@](C)(C=O)[C@@H]1C   reaction energy -0.10 ± 0.02 eV, activation energy 5.42 ± 0.02 eV

* * *

Reactions of O=C(Br)C1=CCC1F
  C=C/C(=C/F)C(=O)Br   reaction energy -0.09 ± 0.02 eV, activation energy 1.38 ± 0.02 eV  (ring opening)
  Br.O=C=C1C=CC1F   reaction energy 1.52 ± 0.03 eV, activation energy 2.32 ± 0.02 eV  (loss of hydrogen bromide)
  F.O=C(Br)C1=CC=C1   reaction energy 1.97 ± 0.02 eV, activation energy 3.43 ± 0.02 eV  (loss of hydrogen fluoride)
  O=C=C=CCC(F)Br   reaction energy 0.77 ± 0.02 eV, activation energy 3.53 ± 0.03 eV
  O/C(Br)=C1\C=CC1F   reaction energy 0.91 ± 0.02 eV, activation energy 3.77 ± 0.03 eV  ([1,5] hydrogen shift)

* * *

Reactions of NC(=S)C(O)=S
  N=C(S)C(=O)S   reaction energy 0.47 ± 0.02 eV, activation energy 1.19 ± 0.02 eV
  N=C1SC1=S.O   reaction energy 2.09 ± 0.02 eV, activation energy 2.77 ± 0.02 eV  (loss of water)

* * *

Reactions of C=CN(CC)C(O)OOC
  C=CN(C=O)CC.COO   reaction energy -0.01 ± 0.03 eV, activation energy 1.46 ± 0.03 eV
  C/C=N/C(O)OOC.C=C   reaction energy 0.79 ± 0.03 eV, activation energy 2.51 ± 0.03 eV  (loss of ethylene)

* * *

Reactions of FC1CN=NS1.OCOCNO
  N=NCC(F)SONCOCO   reaction energy 0.73 ± 0.04 eV, activation energy 2.55 ± 0.09 eV
  N=NCC(F)SOCOCNO   reaction energy 0.69 ± 0.04 eV, activation energy 2.89 ± 0.10 eV

* * *

Reactions of O=C=C1C=[NH+][N-]1
  N#CC=N.[C-]#[O+]   reaction energy -3.09 ± 0.02 eV, activation energy 1.40 ± 0.09 eV  (loss of carbon monoxide)
  O=C=C1C=NN1   reaction energy -0.79 ± 0.02 eV, activation energy 1.50 ± 0.02 eV  ([1,2] hydrogen shift)
  [CH]NN=C=C=O   reaction energy 1.27 ± 0.02 eV, activation energy 1.96 ± 0.09 eV  (ring opening)

* * *

Reactions of CC[C@@H]1CN[C@@H]1C=S
  C/C=C/CN/C=C/S   reaction energy -0.20 ± 0.02 eV, activation energy 1.71 ± 0.02 eV
  CC[C@@H]1C[NH2+][C@@H]1[C-]=S   reaction energy 2.42 ± 0.02 eV, activation energy 2.62 ± 0.02 eV  ([1,3] hydrogen shift)
  CC[C@@H]1CN2[C@@H]1[C@@H]2S   reaction energy 0.61 ± 0.02 eV, activation energy 2.68 ± 0.09 eV
  C=N.CC/C=C\C=S   reaction energy 0.53 ± 0.02 eV, activation energy 2.78 ± 0.09 eV  (retro-[2+2] cycloaddition)
  C=S.CCC1C=NC1   reaction energy 1.17 ± 0.02 eV, activation energy 3.65 ± 0.03 eV

* * *

Reactions of C/N=N/C(C)(S)B(S)S
  C/C(=N\N(C)S)B(S)S   reaction energy 0.34 ± 0.03 eV, activation energy 2.42 ± 0.03 eV  ([1,3] shift of a group)
  CC(=S)B(S)S.CN=N   reaction energy 0.87 ± 0.03 eV, activation energy 3.82 ± 0.03 eV